Computed reactions, easiest found (gas phase, electronic energies; relative to separate molecules; products apart, ions in contact; closed-shell steps only; machine-learned potential)

product, reaction energy, barrier (eV)

NC(CBr)C1CC1
Br.C=C(N)C1CC1	+0.65 ± 0.02	2.60 ± 0.02  (loss of hydrogen bromide)
[NH3+]C([CH-]Br)C1CC1	+2.59 ± 0.02	2.92 ± 0.02  ([1,3] hydrogen shift)
Br/C=C/C1CC1.N	+0.74 ± 0.02	2.95 ± 0.02  (loss of ammonia)
C/C=C/C(N)CBr	-0.36 ± 0.02	3.14 ± 0.09
[NH3+]C(CBr)[C-]1CC1	+3.03 ± 0.02	3.37 ± 0.02  ([1,3] hydrogen shift)
CBr.N=CC1CC1	+0.81 ± 0.02	3.55 ± 0.09  (loss of bromomethane)
CCCC(=N)CBr	-0.59 ± 0.02	3.85 ± 0.02
C1CC1.N=CCBr	+0.96 ± 0.02	4.46 ± 0.02
C=C[C@H](C)[C@@H](C)N=C
C/C=C/CC/N=C/C	-0.22 ± 0.02	1.30 ± 0.02  ([3,3] sigmatropic shift)
C/C=N\C.C=CC=C	+0.94 ± 0.02	2.51 ± 0.03  (loss of butadiene)
C/C=C\C.C=CN=C	+0.96 ± 0.02	2.60 ± 0.02
CC1=NC[C@H](C)[C@@H]1C	-1.19 ± 0.02	2.95 ± 0.02
CC#CN1CO1.ClC1=C2CC12Br
C/C(C#N)=C1\CC(Br)=C1Cl.C=O	-6.15 ± 0.04	0.00 ± 0.04
C=NCC(S)C(=C)C
C=NCC/C(C)=C\S	-0.08 ± 0.02	1.36 ± 0.02  ([3,3] sigmatropic shift)
C=C(C)C=S.C=NC	+0.80 ± 0.02	1.91 ± 0.03
C=NCC1SC1(C)C	-0.26 ± 0.02	2.16 ± 0.02
CC1=C(S)CNCC1	-0.86 ± 0.02	2.40 ± 0.03
C=C(C)C1CN(C)S1	+0.56 ± 0.03	3.61 ± 0.02
C=C=NC(=O)Br.COc1ncc(C)nn1
C=C1N(C(=O)Br)[C@]2(OC)N=C[C@@]1(C)N=N2	-0.49 ± 0.05	0.96 ± 0.05  ([4+2] cycloaddition)
C=C/N=C(/Br)Oc1nc(OC)nnc1C	-0.69 ± 0.05	2.09 ± 0.05  (addition)
C=N/C=C(\C)CP1SCC1N
C=N/C=C(C)/C=P/C(N)CS	+0.73 ± 0.03	2.48 ± 0.09
C=N/C=C(\C)CP1C=CS1.N	+0.59 ± 0.03	3.03 ± 0.03  (loss of ammonia)
C=N[C@H]1N[C@H]2CSP2C[C@@H]1C	-0.41 ± 0.03	3.08 ± 0.03
C=C1C(O)N1O.SN1COC1
CC1=[N+](O)C1O.[S-]N1COC1	+1.05 ± 0.09	1.36 ± 0.10  (hydrogen transfer between molecules)
C#CC1(C=C)C=CC(=C)S1
C#CC1=CCCC(=S)C=C1	-0.41 ± 0.03	1.71 ± 0.03  ([3,3] sigmatropic shift)
C=CC1=C=CCC(=S)C=C1	+0.20 ± 0.03	2.06 ± 0.03  ([3,3] sigmatropic shift)
C#C/C(C=C)=C\C=C1\CS1	+0.61 ± 0.03	2.26 ± 0.09  ([1,5] shift of a group)
C#C.C=C=c1ccc(=C)s1	+1.28 ± 0.03	2.78 ± 0.03  (loss of acetylene)
C#Cc1ccc(CC=C)s1	-0.87 ± 0.03	3.45 ± 0.09  ([1,5] shift of a group)
C#C[C@]12SC3=C[C@H]1C[C@H]2C3	+2.30 ± 0.03	3.47 ± 0.09